Calculated reactions, lowest barriers found (gas phase, electronic energies; relative to separate molecules; from a machine-learned potential, ±3 kJ/mol)

Reactions of C#C[SiH2]N.N/C=C(\O)CN

| product | barrier (kJ/mol) | reaction energy (kJ/mol) |
|---|---|---|
| N/C=C(/O)C(N)/C=C/[SiH2]N | 143 | -112 |
| N/C=C(/CN)O/C=C/[SiH2]N | 234 | -89 |